Easiest reactions found, calculated (electronic energies, gas phase; products apart; closed-shell steps only; machine-learned potential)

Reactions of CCO[C@@H]1C[C@H](CBr)CO1
* Br.C=C1COC(OCC)C1, activation energy 254 ± 3 kJ/mol, reaction energy +91 ± 3 kJ/mol  (loss of hydrogen bromide)
* CCOCC(CBr)CC=O, activation energy 316 ± 3 kJ/mol, reaction energy +34 ± 3 kJ/mol
* CCO/C=C\C(CO)CBr, activation energy 336 ± 3 kJ/mol, reaction energy +68 ± 3 kJ/mol
* CCOC(=O)CC(C)CBr, activation energy 380 ± 9 kJ/mol, reaction energy -84 ± 3 kJ/mol

* * *

Reactions of CC(F)(F)C#CC=O
* CC(F)=C=C(F)C=O, activation energy 267 ± 2 kJ/mol, reaction energy +22 ± 2 kJ/mol  ([1,3] shift of a group)
* C=C(F)C#CC=O.F, activation energy 285 ± 2 kJ/mol, reaction energy +75 ± 2 kJ/mol  (loss of hydrogen fluoride)
* CC(F)=C=C=C=O.F, activation energy 308 ± 2 kJ/mol, reaction energy +103 ± 2 kJ/mol  (loss of hydrogen fluoride)
* C#CC(C)(F)F.[C-]#[O+], activation energy 323 ± 2 kJ/mol, reaction energy -8 ± 2 kJ/mol  (loss of carbon monoxide)
* OC=C=C1CC1(F)F, activation energy 330 ± 3 kJ/mol, reaction energy +131 ± 2 kJ/mol

* * *

Reactions of CONC(Br)CO
* Br.CO/N=C\CO, activation energy 120 ± 2 kJ/mol, reaction energy +45 ± 2 kJ/mol  (loss of hydrogen bromide)
* COC(CO)NBr, activation energy 224 ± 3 kJ/mol, reaction energy -42 ± 2 kJ/mol
* CO.N=C(Br)CO, activation energy 261 ± 2 kJ/mol, reaction energy -96 ± 2 kJ/mol  (loss of methanol)
* C=C(Br)NOC.O, activation energy 306 ± 2 kJ/mol, reaction energy +61 ± 2 kJ/mol  (loss of water)